Calculated reactions, lowest barriers found (gas phase, electronic energies; products apart, ions in contact; closed-shell steps only)

Reactions of C#CC(C)O
- CC=C=CO: ΔE = -1.7 ± 0.2 kcal/mol   Ea = 69.2 ± 0.2 kcal/mol
- C#CC=C.O: ΔE = +11.2 ± 0.2 kcal/mol   Ea = 70.4 ± 0.2 kcal/mol
- C#C.CC=O: ΔE = +15.1 ± 0.2 kcal/mol   Ea = 76.3 ± 0.2 kcal/mol
- C=C1OC1C: ΔE = +1.7 ± 0.2 kcal/mol   Ea = 78.3 ± 0.2 kcal/mol
- CC1C=C1O: ΔE = +17.3 ± 0.2 kcal/mol   Ea = 86.2 ± 2.0 kcal/mol
- C.C#CC=O: ΔE = +14.3 ± 0.2 kcal/mol   Ea = 94.3 ± 0.3 kcal/mol
Reactions of NC(O)CBr
- N.O=CCBr: ΔE = +13.7 ± 0.3 kcal/mol   Ea = 40.1 ± 0.3 kcal/mol
- NC(Br)CO: ΔE = -0.3 ± 0.3 kcal/mol   Ea = 48.9 ± 0.4 kcal/mol
- N=CCBr.O: ΔE = +14.9 ± 0.3 kcal/mol   Ea = 57.4 ± 0.3 kcal/mol
- N/C=C\Br.O: ΔE = +14.2 ± 0.3 kcal/mol   Ea = 59.5 ± 0.3 kcal/mol
- [Br-].[NH2+]=CCO: ΔE = +12.1 ± 0.4 kcal/mol   Ea = 59.8 ± 0.4 kcal/mol
- N/C=C/Br.O: ΔE = +18.1 ± 0.3 kcal/mol   Ea = 63.6 ± 0.3 kcal/mol
- CBr.NC=O: ΔE = +1.2 ± 0.3 kcal/mol   Ea = 71.3 ± 0.4 kcal/mol
- NC(=O)CBr.[H][H]: ΔE = +9.8 ± 0.3 kcal/mol   Ea = 79.4 ± 0.4 kcal/mol
Reactions of C[Si](C)(C)CC(O)C1CC1
- C=C(C)C(O)C[Si](C)(C)C: ΔE = -7.5 ± 0.7 kcal/mol   Ea = 72.3 ± 2.1 kcal/mol
- C[Si](C)(C)CC=C1CC1.O: ΔE = +23.4 ± 0.7 kcal/mol   Ea = 79.8 ± 0.7 kcal/mol
- C[Si](C)(C)C.O=CC1CC1: ΔE = +10.4 ± 0.7 kcal/mol   Ea = 81.5 ± 0.7 kcal/mol
Reactions of COCCC(O)Oc1ccccc1
- COCCC=O.O=C1C=CC=CC1: ΔE = +31.7 ± 0.5 kcal/mol   Ea = 48.5 ± 0.5 kcal/mol
- COC/C=C/Oc1ccccc1.O: ΔE = +21.3 ± 0.5 kcal/mol   Ea = 77.3 ± 0.5 kcal/mol
- COCCC1O[C@@H]2C=CC=C[C@H]2O1: ΔE = +36.7 ± 0.5 kcal/mol   Ea = 90.7 ± 0.6 kcal/mol
- CCOC.O=COc1ccccc1: ΔE = +6.1 ± 0.5 kcal/mol   Ea = 91.6 ± 0.5 kcal/mol
Reactions of CS(=O)(=O)CC(O)c1ccc(Cl)cc1
- C=S(C)(=O)O.O=Cc1ccc(Cl)cc1: ΔE = +59.1 ± 1.0 kcal/mol   Ea = 51.5 ± 1.0 kcal/mol
- C=S(=O)(O)CC(O)c1ccc(Cl)cc1: ΔE = +46.1 ± 1.0 kcal/mol   Ea = 65.3 ± 1.0 kcal/mol
- CS(=O)(=O)CC=O.Clc1ccccc1: ΔE = +19.4 ± 1.0 kcal/mol   Ea = 88.9 ± 1.0 kcal/mol
Reactions of Nc1ccc(CC(O)Cl)cc1
- Cl.Nc1ccc(CC=O)cc1: ΔE = +12.8 ± 0.8 kcal/mol   Ea = 34.9 ± 0.8 kcal/mol
- NC1=C[C@@H](Cl)[C@@H](CC=O)C=C1: ΔE = +26.7 ± 0.8 kcal/mol   Ea = 52.2 ± 0.9 kcal/mol
- C=C1C=CC(N)=CC1.O=CCl: ΔE = +45.4 ± 0.8 kcal/mol   Ea = 58.3 ± 0.8 kcal/mol
- Nc1ccc(/C=C/Cl)cc1.O: ΔE = +16.0 ± 0.8 kcal/mol   Ea = 76.7 ± 0.8 kcal/mol
- N=C1C=CC(CC(O)Cl)=CC1: ΔE = +27.8 ± 0.8 kcal/mol   Ea = 81.3 ± 0.8 kcal/mol
- Cc1ccc(N)cc1.O=CCl: ΔE = +13.8 ± 0.8 kcal/mol   Ea = 90.2 ± 0.8 kcal/mol